Loss of ethane: 12 computed examples (gas phase, electronic energies; products apart; closed-shell steps only; machine-learned potential)

barrier, reaction energy in kcal/mol
CCS/C=N\PN | CC.N/P=N/C=S | 56.9 ± 0.5 | +6.2 ± 0.5
CCC(F)(S)S | CC.FC(=S)S | 81.1 ± 0.4 | +14.6 ± 0.4
CCC(PS)C(C)C | CC.CC(C)/C=P\S | 84.6 ± 0.6 | +16.4 ± 0.6
C=C(C)C(O)(CC)C(C)(C)C | C=C(C)C(=O)C(C)(C)C.CC | 86.0 ± 0.5 | +7.1 ± 0.4
CC[C@](O)(SC)[C@H](C)F | CC.CSC(=O)C(C)F | 86.9 ± 0.6 | +5.0 ± 0.6
CCC(C)(F)N=C=N | C/C(F)=N\C#N.CC | 88.4 ± 0.6 | +15.4 ± 0.6
CCC(O)/C=N\CO | CC.O=C/C=N\CO | 92.6 ± 0.6 | +17.0 ± 0.6
CCCCC1(C)CC1 | C=CC1(C)CC1.CC | 93.2 ± 2.0 | +21.7 ± 0.3
CC/C(O)=C(/C)C(C)N | CC.CC(=C=O)C(C)N | 97.8 ± 0.6 | +17.8 ± 0.6
C=CC(/C=C(\O)CC)=N\O | C=C/C(C=C=O)=N\O.CC | 99.9 ± 0.7 | +25.5 ± 0.7
CC/C(N)=N/C(=N)N(C)C | CC.CN(C)C(=N)N=C=N | 100.6 ± 0.7 | +30.7 ± 0.7
CCC(C)NCN | C/C=N/CN.CC | 103.0 ± 0.5 | +15.9 ± 0.5